Computed reactions and barriers (gas phase, electronic energies; products apart; closed-shell steps only; from a machine-learned potential)

CC[CH:1]([CH2:2]C)[N:3]=C=[NH:4] → C(#[N:3])[NH2:4].CC/[CH:1]=[CH:2]\C (fragmentation): broken C1–N3, C2–H5; formed N4–H5; activation energy 209 ± 2 kJ/mol, ΔE 72 ± 2 kJ/mol

CC[CH:3](N=[C:4]=N)[CH2:2][CH3:1] → CC/[CH:3]=N/[CH:4]=N.[CH2:1]=[CH2:2] (loss of ethylene): broken C1–H5, C2–C3; formed C4–H5; activation energy 277 ± 3 kJ/mol, ΔE 133 ± 2 kJ/mol

CC[CH:3](N=[C:4]=N)[CH2:2][CH3:1] → CC/[CH:3]=N\[CH:4]=N.[CH2:1]=[CH2:2] (loss of ethylene): broken C1–H5, C2–C3; formed C4–H5; activation energy 282 ± 2 kJ/mol, ΔE 144 ± 2 kJ/mol

CC[CH:1](CC)N=C=[NH:2] → CC[C:1](CC)=NC#[N:2].[H:3][H:4] (loss of hydrogen): broken C1–H3, N2–H4; formed H3–H4; activation energy 323 ± 2 kJ/mol, ΔE 97 ± 2 kJ/mol

CCC(CC)[N:1]=C=[NH:2] → CCC(CC)[NH:1]C#[N:2] (rearrangement): broken N2–H3; formed N1–H3; activation energy 349 ± 3 kJ/mol, ΔE -15 ± 2 kJ/mol

CC(C)(F)C[CH:1]([OH:2])[OH:3] → CC(C)(F)C[CH:1]=[O:2].[OH2:3] (loss of water): broken C1–O3, O2–H4; formed O3–H4; activation energy 196 ± 2 kJ/mol, ΔE 44 ± 2 kJ/mol

C[C:2](CC(O)O)([CH3:1])[F:3] → C[C:2](CC(O)O)=[CH2:1].[FH:3] (loss of hydrogen fluoride): broken C1–H4, C2–F3; formed F3–H4; activation energy 241 ± 2 kJ/mol, ΔE 68 ± 2 kJ/mol

C[C:1](C)([F:2])[CH2:3]C(O)O → C[C:1](C)=[CH:3]C(O)O.[FH:2] (loss of hydrogen fluoride): broken C1–F2, C3–H4; formed F2–H4; activation energy 247 ± 2 kJ/mol, ΔE 75 ± 2 kJ/mol

CC(C)(F)[CH2:1][CH:2](O)[OH:3] → CC(C)(F)/[CH:1]=[CH:2]/O.[OH2:3] (loss of water): broken C1–H4, C2–O3; formed O3–H4; activation energy 298 ± 2 kJ/mol, ΔE 81 ± 2 kJ/mol

CC(C)(F)[CH2:1][CH:2](O)[OH:3] → CC(C)(F)[CH3:1].O[CH:2]=[O:3] (loss of formic acid): broken C1–C2, O3–H4; formed C1–H4; activation energy 344 ± 2 kJ/mol, ΔE -1 ± 2 kJ/mol

CC(C)[CH2:1]C(C)[CH3:2] → CC(C)[C@H:1]1[C@H](C)[CH2:2]1.[H:3][H:4] (loss of hydrogen): broken C1–H3, C2–H4; formed C1–C2, H3–H4; activation energy 477 ± 8 kJ/mol, ΔE 173 ± 1 kJ/mol

CCC(=C=[NH:2])C#[C:1]C → CCC(=C=[CH:1]C)C#[N:2] ([1,5] hydrogen shift): broken N2–H3; formed C1–H3; activation energy 235 ± 2 kJ/mol, ΔE -99 ± 2 kJ/mol

CCC(=C=[NH:2])C#C[CH3:1] → CCC([C][NH2:2])=C=C=[CH2:1] ([1,6] hydrogen shift): broken C1–H3; formed N2–H3; activation energy 245 ± 3 kJ/mol, ΔE 144 ± 2 kJ/mol

CC#C[C:1](CC)=[C:2]=[NH:3] → CC#C[C:1]1(CC)[CH:2]=[N:3]1 (rearrangement): broken N3–H4; formed C1–N3, C2–H4; activation energy 262 ± 2 kJ/mol, ΔE 74 ± 2 kJ/mol

C[C:1]#C[C:2](=C=N)[CH2:3][CH3:4] → C[CH:1]=C=[C:2]=C=N.[CH2:3]=[CH2:4] (loss of ethylene): broken C2–C3, C4–H5; formed C1–H5; activation energy 273 ± 2 kJ/mol, ΔE 147 ± 2 kJ/mol

CCC(C#C[CH3:1])=[C:2]=N → CCC(=C=C=[CH2:1])[CH:2]=N ([1,5] hydrogen shift): broken C1–H3; formed C2–H3; activation energy 300 ± 3 kJ/mol, ΔE 2 ± 2 kJ/mol

CCO[C:1]1([OH:2])CP[O:3]1 → CCO[C:1](CP[OH:3])=[O:2] (rearrangement): broken C1–O3, O2–H4; formed O3–H4; activation energy 96 ± 2 kJ/mol, ΔE -110 ± 2 kJ/mol

CC[O:1][C:2]1([OH:3])CPO1 → C1PO[C:2]1=[O:3].CC[OH:1] (loss of ethanol): broken O1–C2, O3–H4; formed O1–H4; activation energy 175 ± 2 kJ/mol, ΔE 18 ± 2 kJ/mol

CCO[C:1]1(O)[CH2:2][PH:3][O:4]1 → CCO[C:1](O)=[O:4].[CH2:2]=[PH:3] (retro-[2+2] cycloaddition): broken C1–C2, P3–O4; activation energy 190 ± 2 kJ/mol, ΔE 36 ± 2 kJ/mol

CC[O:1][C:2]1(O)C[PH:3][O:4]1 → CC[O:1][PH:3]C[C:2](O)=[O:4] (rearrangement): broken O1–C2, P3–O4; formed O1–P3; activation energy 218 ± 2 kJ/mol, ΔE -88 ± 2 kJ/mol

C[C@H]1OC[C@@H:1]2[CH2:2][C@:3]12[F:4] → CC1OC[CH:1]=[C:3]1[CH2:2][F:4] (rearrangement): broken C1–C2, C3–F4; formed C2–F4; activation energy 283 ± 9 kJ/mol, ΔE -27 ± 2 kJ/mol

F[C@]12C[C@H]1C[O:3][C@@H:2]2[CH3:1] → F[C@]1([CH:2]=[CH2:1])C[C@H]1C[OH:3] (rearrangement): broken C1–H4, C2–O3; formed O3–H4; activation energy 294 ± 2 kJ/mol, ΔE 53 ± 2 kJ/mol

C[C@@H:1]1[C@@]2(F)C[C@H]2[CH2:3][O:2]1 → C[CH2:1][C@@]1(F)C[C@H]1[CH:3]=[O:2] (rearrangement): broken C1–O2, C3–H4; formed C1–H4; activation energy 358 ± 9 kJ/mol, ΔE -17 ± 2 kJ/mol

C[C@@H]1OC[C@H]2[CH2:1][C@:2]21[F:3] → C[C@@H]1OC[C@H]2[CH:1]=[C:2]21.[FH:3] (loss of hydrogen fluoride): broken C1–H4, C2–F3; formed F3–H4; activation energy 367 ± 2 kJ/mol, ΔE 224 ± 2 kJ/mol

C[C@H]1OC[C@@H:1]2C[C@:2]12[F:3] → CC1OC[C:1]2=[C:2]1C2.[FH:3] (loss of hydrogen fluoride): broken C1–H4, C2–F3; formed F3–H4; activation energy 391 ± 2 kJ/mol, ΔE 250 ± 2 kJ/mol

C[C@@H]1OC[C@H:1]2[CH2:2][C@@:3]12F → CC1OC[CH2:1][CH:2]=[C:3]1F (rearrangement): broken C1–C3, C2–H4; formed C1–H4; activation energy 401 ± 2 kJ/mol, ΔE -46 ± 2 kJ/mol